Calculated relative energies of isomers, kcal/mol (gas phase, no zero-point energy; best shapes found)

C=N/C(C=C=S)=N/C < C=N/C(C=C=S)=N\C < CN=C=NCC=C=S < C#CSCN=C=NC < C=N/C(=N\C)C1=CS1 < C=[C-]/[S+]=C/N=C=NC
0.0, 1.0 ± 0.6, 1.3 ± 0.6, 15.8 ± 0.6, 32.6 ± 0.6, 50.2 ± 0.6

[C-]#[N+]/C(C=O)=C/Cl < Cl/C=C1\C2O[C]N12 < Cl/C=[C-]/[N+]1=CO[C]1
0.0, 85.9 ± 0.5, 119.0 ± 2.1

CO[C@H](Br)C[C@H](C)N < COC[C@H](Br)[C@H](C)N < COC[C-](Br)C(C)[NH3+]
0.0, 4.7 ± 0.6, 66.8 ± 0.6

C=CC1=PC(=C)C[SiH2]C1=S < C=C1C[SiH2]C(=S)C2=CCP12 < C=C1C[SiH]2SC2=C2CCP12 < C1=CC/P=C2\C[SiH2]C=1SC2
0.0, 3.9 ± 0.7, 12.2 ± 0.7, 22.7 ± 0.7

C[C@H](O)O[C@H](Cl)C(N)=O < C[C@H]1O[C@H](Cl)[C@@](N)(O)O1 < C[C@H]1O[C@@H](O)[C@](N)(Cl)O1 < C[C@H](O)O[C@H](Cl)C(=N)O < C=COC(Cl)C(N)(O)O
0.0, 6.2 ± 0.6, 7.2 ± 0.6, 13.5 ± 0.6, 23.7 ± 0.6

CP1CC(=O)N1 < CP(N)C=C=O < C=PCC(N)=O < CP12=NC1(O)C2 < CP12=CC1(O)N2 < C=PCC(=N)O < C=PNC(=C)O < C=C([O-])/[NH+]=P\C
0.0, 13.1 ± 0.4, 14.1 ± 0.4, 15.2 ± 0.4, 26.6 ± 0.4, 26.9 ± 0.4, 30.3 ± 0.4, 47.3 ± 2.0

CC/C(=C\N)N(N)PC < CC/C(=C\N)N([NH3+])[P-]C < C/C=C(\[CH-]N)[NH+](N)PC
0.0, 48.1 ± 0.7, 58.3 ± 0.6

C[C@H]1CCCC[C@]1(C)P < C[C@H]1C[C@H](C)[C@](C)(P)C1 < C=C(C)C(C)(P)CCC
0.0, 2.4 ± 0.6, 19.8 ± 0.6

C=C(Cl)C1=CC(=O)OC1 < C=C(Cl)C(C=O)C=C=O < C=C(Cl)C(=C=C=O)CO < C=C(Cl)C1=C=C(O)OC1
0.0, 30.3 ± 0.6, 47.3 ± 0.6, 60.6 ± 0.6

C=C=N[C@]1(C#N)C[C@@H]1O < C#C/N=C(\C#N)C(C)O < CC(O)C1=C=NC=C=N1
0.0, 0.3 ± 0.6, 20.7 ± 0.6